Calculated barriers (electronic energies, gas phase; closed-shell steps only; machine-learned potential)

Start: C=C1CN=C(N(C=O)C=S)C1
* C=C1CN=C2C1SCN2C=O, barrier 64.3 ± 2.1 kcal/mol
* C=C1CN=C(N=C=S)C1.C=O, barrier 70.7 ± 0.8 kcal/mol  (loss of formaldehyde)
* C=C1CC#[N+]C1.O=C/N=C\[S-], barrier 93.5 ± 2.2 kcal/mol  (dissociation)